Computed reactions, easiest found (gas phase, no zero-point energy; reactants and products apart; machine-learned potential, ±0.8 kcal/mol)

# CC=S.S=C1C2C(=S)N12
  C[CH-][S+]1SC12C1C(=S)N12   barrier 15.3 kcal/mol   energy change 4.0 kcal/mol


# CN1[C@@H](CN)[C@]1(F)[C@@H](N)C#N
  C/[N+](=C/CN)[C-](F)C(N)C#N   barrier 46.8 kcal/mol   energy change 29.1 kcal/mol
  C/N=C(/[C@H](F)CN)[C@@H](N)C#N   barrier 60.1 kcal/mol   energy change -11.7 kcal/mol
  CN1[C@@H](CN)[C@]1(F)C=N.[C-]#[NH+]   barrier 61.4 kcal/mol   energy change 39.1 kcal/mol
  CN1[C-](C[NH3+])[C@]1(F)[C@@H](N)C#N   barrier 63.1 kcal/mol   energy change 53.7 kcal/mol
  C=N.CN1C[C@]1(F)[C@@H](N)C#N   barrier 107.6 kcal/mol   energy change 23.5 kcal/mol